Calculated reaction path (gas phase, no zero-point energy; ±0.018 eV)

O=NSC1CN1 → O=NNCC=S

Start (Å)
O -1.6 -2.9 0.6
N -1.3 -1.8 0.3
S -0.3 -0.9 1.5
C -0.1 0.6 0.5
C 0.3 0.5 -0.9
N 1.3 0.9 0.2
H -0.7 1.4 0.8
H 0.5 -0.5 -1.3
H -0.1 1.2 -1.5
H 1.4 1.9 0.2

Saddle point (Å), 1.34 eV above the start
O -0.1 -2.6 -0.9
N 0.2 -2.0 0.0
S -1.4 -0.9 1.2
C -0.4 0.4 0.9
C -0.2 1.0 -0.5
N 0.8 -0.0 -0.7
H 0.2 0.8 1.6
H -1.1 0.8 -1.1
H 0.1 2.0 -0.5
H 1.7 0.3 -0.2

Product (Å), -0.59 eV from the start
O 0.5 -1.9 -0.6
N 1.4 -1.1 -0.8
S -2.4 -0.2 1.4
C -0.8 -0.0 1.0
C -0.3 0.5 -0.3
N 1.1 0.1 -0.6
H -0.0 -0.3 1.7
H -1.0 0.2 -1.1
H -0.3 1.6 -0.2
H 1.8 0.8 -0.7

Changing bonds at start, saddle and product (Å; atoms numbered as listed): N2-S3 1.82, 2.31, 4.46; C4-N6 1.47, 2.05, 2.46; N2-N6 3.72, 2.15, 1.33